Calculated reactions, lowest barriers found (gas phase, electronic energies; products apart; ±0.6 kcal/mol)

C/[S+]=C/C=C/O

| product | barrier (kcal/mol) | reaction energy (kcal/mol) | kind |
|---|---|---|---|
| C[S+]1C=CC1O | 21.5 | 19.1 | ring closure (ring of 4) |

COC1CCC=C(C)P1

| product | barrier (kcal/mol) | reaction energy (kcal/mol) | kind |
|---|---|---|---|
| CC1=CCCC=P1.CO | 49.9 | 13.8 | loss of methanol |
| CC/C=C(C)\P=C/OC | 94.2 | 17.8 |  |
| C.COC1CCC=C=P1 | 95.5 | 50.3 | loss of methane |